Computed reactions, easiest found (gas phase, no zero-point energy; relative to separate molecules; products apart, ions in contact)

product, barrier, reaction energy (kcal/mol)

N#COC(=O)F.O=C1OCO1
N#COC1(OC(=O)F)OCO1	39.0 ± 0.8	4.3 ± 0.8

* * *

C/C(O)=C\C=N
C=C(O)/C=C\N	28.8 ± 0.4	2.1 ± 0.4  ([1,5] hydrogen shift)
CC1(O)C=CN1	40.5 ± 0.4	20.5 ± 0.4  (ring closure (ring of 4))
CC(=O)CC=N	55.3 ± 0.4	-5.3 ± 0.4  ([1,3] hydrogen shift)
CC(O)=C=CN	63.9 ± 0.4	20.3 ± 0.4  ([1,3] hydrogen shift)
N=C[C@H]1C[C@@H]1O	76.2 ± 2.0	16.9 ± 0.4
C=C=CC=N.O	88.8 ± 0.5	31.9 ± 0.4  (loss of water)
CC(=O)C=C=N.[H][H]	99.7 ± 0.5	30.8 ± 0.4  (loss of hydrogen)

* * *

ClCC1=NNC1
C=C(CCl)N=N	33.0 ± 0.4	-6.3 ± 0.4  (ring opening)
C=N.N#CCCl	40.0 ± 2.1	-15.4 ± 0.4  (retro-[2+2] cycloaddition)
C=C1C[NH+]=N1.[Cl-]	46.8 ± 0.5	44.6 ± 0.5  (dissociation)
C=C1CN=N1.Cl	47.9 ± 0.4	17.9 ± 0.4  (loss of hydrogen chloride)
Cl/C=C1\CNN1	73.7 ± 0.4	9.2 ± 0.4  ([1,3] hydrogen shift)

* * *

C=C(OC)N1CC(=N)C1
C=C1CN=C(OC)CN1	40.8 ± 2.1	-28.8 ± 0.6  ([3,3] sigmatropic shift)
C=C(OC)N(C)CC#N	85.3 ± 0.7	-18.9 ± 0.6

* * *

C=C1CC=NC(C(C)(N)Cl)=N1
C=C1CC=NC(C(C)=N)=N1.Cl	21.9 ± 0.8	13.8 ± 0.8  (loss of hydrogen chloride)
C=C1C=CN=C(C(C)(N)Cl)N1	53.6 ± 0.8	-10.2 ± 0.8  ([1,5] hydrogen shift)

* * *

CO/C=C/NO.S=C1C=CPC1
CO[C@H](/C=N\O)[C@@H]1CPCC1=S	22.0 ± 0.8	-33.2 ± 0.8  (addition)
COC(CNO)SC1=CC=[PH]=C1	22.4 ± 0.8	-22.2 ± 0.8  (addition)
CO[C@H](C=N)S[C@]1(O)C=CPC1	28.5 ± 0.8	-50.3 ± 0.8
CO/C=C/[NH+](O)P1CC=C([S-])C1	30.1 ± 0.8	5.3 ± 0.8  (addition)
CO[C@H]1SC2=C[C@@H](PC2)[C@@H]1NO	31.3 ± 0.8	9.7 ± 0.8  ([4+2] cycloaddition)

* * *

BO.CC(=O)OC[Si](C)(C)Cl
CC(OBO)OC[Si](C)(C)Cl	17.9 ± 0.8	-32.1 ± 0.8  (addition)
CC(=O)OC[SiH](C)C.OBCl	31.4 ± 0.8	5.5 ± 0.8
BOC(C)=O.C[Si](C)(Cl)CO	45.9 ± 0.8	12.8 ± 0.8
CC(=O)OBO.C[Si](C)(C)Cl	61.3 ± 0.8	-52.2 ± 0.8

* * *

C[Si](C)(Cl)Cc1cccs1.O
C[Si](C)(O)Cl.Cc1cccs1	44.3 ± 0.8	-24.2 ± 0.8
C[Si](C)(Cl)CC1(O)CC=CS1	64.8 ± 0.8	5.7 ± 0.8  (addition)
C[Si](C)(Cl)CC1=CCC(O)S1	66.0 ± 0.8	4.3 ± 0.8  (addition)
C[Si](C)(Cl)C[C@H]1SC=C[C@@H]1O	66.8 ± 0.8	9.4 ± 0.8  (addition)

* * *

CCC(O)(CC)NC
CCC(=O)CC.CN	39.1 ± 0.6	8.1 ± 0.6  (loss of methylamine)
CCC(CC)=NC.O	48.0 ± 0.6	10.5 ± 0.6  (loss of water)
C/C=C(/CC)NC.O	52.0 ± 0.6	15.5 ± 0.6  (loss of water)
C/C=C(/O)CC.CN	71.0 ± 0.6	20.4 ± 0.6  (loss of methylamine)
CC.CCC(=O)NC	74.5 ± 0.6	-5.9 ± 0.6  (loss of ethane)
CC.CC/C(O)=N/C	93.3 ± 0.6	8.6 ± 0.6  (loss of ethane)

* * *

C=C(CSS/C(N)=N\O)NC
C=C(CSS)N(C)/C(N)=N\O	42.1 ± 0.8	4.4 ± 0.8
C=C(CS)NC.NC(=S)N=O	54.3 ± 2.1	34.1 ± 0.8
C=C(CSS)NC.N=C=NO	64.6 ± 0.8	36.5 ± 0.8
CNC1=CSSC(N)(NO)C1	68.5 ± 0.9	-0.8 ± 0.8
C=C(C=S)NC.N/C(S)=N/O	72.1 ± 2.1	21.4 ± 0.8

* * *

CC(C)SC#CNO
CC(C)SC(O)=C=N	38.4 ± 2.1	-43.1 ± 0.6  ([1,3] shift of a group)
C=CC.ONC=C=S	43.4 ± 0.6	15.3 ± 0.6  (loss of propene)
CC(C)SC=C=[NH+][O-]	47.6 ± 0.6	5.9 ± 0.6  ([1,4] hydrogen shift)
CC(C)S[C]/C=N\O	60.9 ± 0.6	10.3 ± 0.6  ([1,2] hydrogen shift)

* * *

CCC#CC(O)OCC
CCC#CC=O.CCO	45.4 ± 0.4	12.4 ± 0.4  (loss of ethanol)
CC=O.CCC=C=CO	48.5 ± 0.4	10.1 ± 0.4  (loss of acetaldehyde)
CCOC=C=C(O)CC	62.6 ± 0.4	-1.1 ± 0.4  ([1,3] shift of a group)
C#CCC.CCOC=O	65.3 ± 0.4	-0.9 ± 0.4
C=C.CCC#CC(O)O	73.6 ± 0.4	18.3 ± 0.4  (loss of ethylene)
CC/C=C1/OC1OCC	75.3 ± 0.4	6.7 ± 0.4
C=O.CCC(C)=C=CO	94.8 ± 0.4	15.3 ± 0.4  (loss of formaldehyde)